Computed reactions and barriers (gas phase, electronic energies; products apart; closed-shell steps only; from a machine-learned potential)

CCC(OC(C)=[NH:2])[SH:1]>>CCC(OC(C)=[NH2+:2])[S-:1]
broken S1–H3; formed N2–H3
barrier 14.9 ± 0.6 kcal/mol   reaction energy +13.9 ± 0.6 kcal/mol

CC[CH:1]([SH:2])[O:3]C(C)=N>>CC(=N)[OH:3].CC[CH:1]=[S:2]
broken C1–O3, S2–H4; formed O3–H4
barrier 47.4 ± 0.6 kcal/mol   reaction energy +15.1 ± 0.6 kcal/mol

CCC(S)[O:1][C:2](C)=[NH:3]>>CCC(S)[OH:1].C[C:2]#[N:3]
broken O1–C2, N3–H4; formed O1–H4
barrier 66.5 ± 0.6 kcal/mol   reaction energy +10.4 ± 0.6 kcal/mol

CCC(S)[O:1][C:2](=N)[CH3:3]>>CCC(S)[OH:1].N=[C:2]=[CH2:3]
broken O1–C2, C3–H4; formed O1–H4
barrier 83.2 ± 0.6 kcal/mol   reaction energy +38.3 ± 0.6 kcal/mol

C[C:2](OC(S)C[CH3:1])=[NH:3]>>C[C@:2]1([NH2:3])O[C@H](S)C[CH2:1]1
broken C1–H4; formed C1–C2, N3–H4
barrier 86.1 ± 0.6 kcal/mol   reaction energy -2.7 ± 0.6 kcal/mol

* * *

N=C1[C@H:1]2OC[C@H]([SH:2])[C@@H:3]12>>N=C1[C@H:1]2OC[C@H]([S:2]2)[CH2:3]1
broken C1–C3, S2–H4; formed C1–S2, C3–H4
barrier 43.2 ± 2.2 kcal/mol   reaction energy -37.9 ± 0.6 kcal/mol

S[C@H]1CO[C@@H]2[C:2](=[NH:1])[C@@H:3]21>>S[C@H]1CO[C@H]([C:2]#[N:1])[CH2:3]1
broken N1–H4, C2–C3; formed C3–H4
barrier 74.6 ± 0.6 kcal/mol   reaction energy -38.5 ± 0.6 kcal/mol

N=C1[C@H]2[C@@H]1O[CH2:1][C@@H]2[SH:2]>>N=C1[C@H]2[C@@H]1O[C@H:1]1[C@@H]2[S:2]1.[H:3][H:4]
broken C1–H3, S2–H4; formed C1–S2, H3–H4
barrier 75.9 ± 0.6 kcal/mol   reaction energy +32.7 ± 0.6 kcal/mol

N=C1[C@H]2OC[C@H:1]([SH:2])[C@@H:3]12>>N=C1C(OC[CH:1]=[S:2])[CH2:3]1
broken C1–C3, S2–H4; formed C3–H4
barrier 82.8 ± 0.6 kcal/mol   reaction energy +18.5 ± 0.6 kcal/mol

* * *

N#C[CH:1]1C=[C:2]1S>>N#C/[CH:1]=C\[C:2]S
broken C1–C2
barrier 24.5 ± 0.4 kcal/mol   reaction energy +13.2 ± 0.4 kcal/mol

N#C[CH:1]1C=[C:2]1[SH:3]>>N#C/[CH:1]=C/[CH:2]=[S:3]
broken C1–C2, S3–H4; formed C2–H4
barrier 51.3 ± 0.5 kcal/mol   reaction energy -32.2 ± 0.4 kcal/mol

N#C[CH:1]1C=[C:2]1[SH:3]>>N#C[CH2:1]C=[C:2]=[S:3]
broken C1–C2, S3–H4; formed C1–H4
barrier 53.2 ± 0.4 kcal/mol   reaction energy -26.4 ± 0.4 kcal/mol

N#[C:1][CH:2]1C=C1[SH:3]>>C1=[CH:2]C1=[S:3].N#[CH:1]
broken C1–C2, S3–H4; formed C1–H4
barrier 56.9 ± 0.5 kcal/mol   reaction energy +20.7 ± 0.4 kcal/mol

* * *

C[BH:1][C:2](=O)[CH:3](Cl)[CH2:4][Cl:5]>>C[BH-:1]([C:2]#[O+])[Cl:5].Cl[CH:3]=[CH2:4]
broken C2–C3, C4–Cl5; formed B1–Cl5
barrier 17.5 ± 0.6 kcal/mol   reaction energy -9.5 ± 0.6 kcal/mol

C[BH:1][C:2](=O)[CH:3](Cl)CCl>>C[BH-:1]([C:2]#[O+])[CH:3](Cl)CCl
broken C2–C3; formed B1–C3
barrier 20.4 ± 0.6 kcal/mol   reaction energy -14.6 ± 0.6 kcal/mol

C[BH:1][C:2](=[O:3])[CH:4](Cl)[CH2:5][Cl:6]>>C[B:1]([CH:2]([OH:3])[C:4](Cl)=[CH2:5])[Cl:6]
broken B1–H7, C4–H8, C5–Cl6; formed B1–Cl6, C2–H7, O3–H8
barrier 63.0 ± 0.6 kcal/mol   reaction energy -27.7 ± 0.6 kcal/mol

CBC(=O)[CH:1]([Cl:2])[CH2:3]Cl>>CBC(=O)/[CH:1]=[CH:3]\Cl.[ClH:2]
broken C1–Cl2, C3–H4; formed Cl2–H4
barrier 63.8 ± 0.6 kcal/mol   reaction energy +14.3 ± 0.6 kcal/mol

* * *

C[C@H:1]1[CH2:2][C@H:3]1[O:4]C(F)=[C:5]=O>>C/[CH:1]=[CH:3]\[CH2:2][C:5](=O)C(F)=[O:4]
broken C1–C2, C3–O4; formed C2–C5
barrier 33.5 ± 0.7 kcal/mol   reaction energy -59.9 ± 0.6 kcal/mol

C[C@@H]1[C@H](O[C:2](F)=[C:3]=O)[CH2:1]1>>C[C@@H]1[C@@H]2O[C@:2](F)([CH:3]=O)[C@H:1]12
broken C1–H4; formed C1–C2, C3–H4
barrier 50.5 ± 2.1 kcal/mol   reaction energy -17.3 ± 0.6 kcal/mol

C[C@H:1]1[CH2:2][C@H:3]1OC(F)=C=O>>C[C:1](=[CH2:2])[CH2:3]OC(F)=C=O
broken C1–H4, C2–C3; formed C3–H4
barrier 72.1 ± 0.7 kcal/mol   reaction energy -8.1 ± 0.6 kcal/mol

C[C@H]1[CH2:1][C@H:2]1[O:3]C(F)=C=O>>CC1[CH:1]=[CH:2]1.O=C=C(F)[OH:3]
broken C1–H4, C2–O3; formed O3–H4
barrier 83.8 ± 0.6 kcal/mol   reaction energy +41.4 ± 0.6 kcal/mol

* * *

C(=C1N=CCC[CH:2]1[OH:3])=[NH:1]>>C(C1=[CH:2]CCC=N1)#[N:1].[OH2:3]
broken N1–H4, C2–O3; formed O3–H4
barrier 47.0 ± 0.7 kcal/mol   reaction energy -12.4 ± 0.6 kcal/mol

N=[C:1]=C1N=[CH:2]CCC1O>>N=[C:1]1C2=N[C@H:2]1CC[C@H]2O
formed C1–C2
barrier 59.0 ± 0.7 kcal/mol   reaction energy +40.0 ± 0.6 kcal/mol

OC1CCC=N[C:3]1=[C:2]=[NH:1]>>O[C@@H]1CCC=N[C@@:3]12[N:1]=[CH:2]2
broken N1–H4; formed N1–C3, C2–H4
barrier 62.7 ± 0.6 kcal/mol   reaction energy +13.6 ± 0.6 kcal/mol

N=C=C1N=CC[CH2:1][CH:2]1[OH:3]>>N=C=C(/N=C\C[CH3:1])[CH:2]=[O:3]
broken C1–C2, O3–H4; formed C1–H4
barrier 90.8 ± 0.6 kcal/mol   reaction energy +10.3 ± 0.6 kcal/mol

* * *

COC(C)(C[O:3][NH:2][CH3:1])C(C)C>>COC(C)(C[OH:3])C(C)C.[CH2:1]=[NH:2]
broken C1–H4, N2–O3; formed O3–H4
barrier 58.7 ± 0.8 kcal/mol   reaction energy -16.0 ± 0.8 kcal/mol

CNO[CH2:1][C:2](C)(C(C)C)[O:3]C>>CNO/[CH:1]=[C:2](\C)C(C)C.C[OH:3]
broken C1–H4, C2–O3; formed O3–H4
barrier 68.0 ± 0.8 kcal/mol   reaction energy +13.1 ± 0.8 kcal/mol

COC(C)(C(C)C)[CH2:3][O:2][NH:1]C>>COC(C)(C(C)C)[CH:3]=[O:2].C[NH2:1]
broken N1–O2, C3–H4; formed N1–H4
barrier 70.2 ± 0.8 kcal/mol   reaction energy -26.8 ± 0.8 kcal/mol

* * *

CC[CH2:1][C@@H:2]([C@H]1CCP1C)[F:3]>>CC/[CH:1]=[CH:2]/C1CCP1C.[FH:3]
broken C1–H4, C2–F3; formed F3–H4
barrier 61.4 ± 0.7 kcal/mol   reaction energy +14.8 ± 0.7 kcal/mol

CCC[C@H](F)[C@H]1[CH2:1][CH2:2][P:3]1C>>CCC[C@H](F)[C@@H]([CH:1]=[CH2:2])[PH:3]C
broken C1–H4, C2–P3; formed P3–H4
barrier 66.0 ± 2.1 kcal/mol   reaction energy +8.3 ± 0.7 kcal/mol

CCC[C@H](F)[C@H:1]1[CH2:2][CH2:3][P:4]1C>>CCCC(F)/[CH:1]=[P:4]\C.[CH2:2]=[CH2:3]
broken C1–C2, C3–P4
barrier 71.8 ± 2.1 kcal/mol   reaction energy +35.0 ± 0.7 kcal/mol

* * *

C1C[S:3][C@@:2]2([PH2:1])C[C@@H]12>>C(C[SH:3])C1C[C:2]1=[PH:1]
broken P1–H4, C2–S3; formed S3–H4
barrier 60.5 ± 0.5 kcal/mol   reaction energy +24.3 ± 0.5 kcal/mol

C1C[C@H]2[C@@:2]([PH2:1])(S1)[CH2:3]2>>C1CC([CH3:3])[C:2](=[PH:1])S1
broken P1–H4, C2–C3; formed C3–H4
barrier 61.2 ± 2.1 kcal/mol   reaction energy -15.1 ± 0.5 kcal/mol

C1C[C@@H:4]2[C@:2]([PH2:1])(S1)[CH2:3]2>>C1C[CH:4]=[C:2]([CH2:3][PH2:1])S1
broken P1–C2, C3–C4; formed P1–C3
barrier 79.2 ± 2.1 kcal/mol   reaction energy -9.8 ± 0.5 kcal/mol

C1C[C@@H:3]2C[C@:2]2([PH2:1])S1>>C1C[CH2:3]C[C:2](=[PH:1])S1
broken P1–H4, C2–C3; formed C3–H4
barrier 95.1 ± 0.5 kcal/mol   reaction energy -12.1 ± 0.5 kcal/mol

* * *

C=C/C=[CH:1]/[CH:2]([O-])[CH2:3]C#N>>[CH2-]/C=C\[CH:1]([CH:2]=O)[CH2:3]C#N
broken C2–C3; formed C1–C3
barrier 19.6 ± 0.6 kcal/mol   reaction energy +4.2 ± 0.6 kcal/mol

* * *

C[CH2:1][C:2](C)(C)[S:3]C(F)=[S:4]>>C[CH:1]=[C:2](C)C.FC(=[S:3])[SH:4]
broken C1–H5, C2–S3; formed S4–H5
barrier 39.4 ± 0.6 kcal/mol   reaction energy +23.6 ± 0.6 kcal/mol

CC[C:1](C)([CH3:2])[S:3]C(F)=[S:4]>>CC[C:1](C)=[CH2:2].FC(=[S:3])[SH:4]
broken C1–S3, C2–H5; formed S4–H5
barrier 40.4 ± 0.6 kcal/mol   reaction energy +24.6 ± 0.6 kcal/mol

CC[C:1](C)(C)[S:2][C:3](=S)[F:4]>>CC[C:1](C)(C)[F:4].S=[C:3]=[S:2]
broken C1–S2, C3–F4; formed C1–F4
barrier 61.6 ± 0.8 kcal/mol   reaction energy -9.4 ± 0.6 kcal/mol

CC(C)(C[CH3:1])S[C:2](F)=[S:3]>>CC1(C)C[CH2:1][C:2](F)([SH:3])S1
broken C1–H4; formed C1–C2, S3–H4
barrier 70.3 ± 0.6 kcal/mol   reaction energy -11.0 ± 0.6 kcal/mol

* * *

CN1[C@H]2[C@@H]1NCC[C@:1]2([NH2:2])[OH:3]>>CN1[C@H]2[C@@H]1NCC[C:1]2=[O:3].[NH3:2]
broken C1–N2, O3–H4; formed N2–H4
barrier 39.9 ± 0.7 kcal/mol   reaction energy +9.4 ± 0.7 kcal/mol

N[C@]1(O)CCN[C@H:3]2[C@@H]1[N:2]2[CH3:1]>>N[C@]1(O)CCN[CH2:3][C@@H]1[N:2]=[CH2:1]
broken C1–H4, N2–C3; formed C3–H4
barrier 56.6 ± 0.7 kcal/mol   reaction energy -13.0 ± 0.7 kcal/mol

C[N:1]1[C@@H]2[C@@](N)(O)CC[NH:3][C@@H:2]21>>C[NH:1][C@@H]1[C@@](N)(O)CC[N:3]=[CH:2]1
broken N1–C2, N3–H4; formed N1–H4
barrier 60.7 ± 0.7 kcal/mol   reaction energy -11.9 ± 0.7 kcal/mol

CN1[C@H]2[C@@H]1NC[CH2:1][C@@]2(O)[NH2:2]>>CN1[C@H]2[C@@H]1NC[CH-:1][C@@]2(O)[NH3+:2]
broken C1–H3; formed N2–H3
barrier 69.8 ± 0.7 kcal/mol   reaction energy +65.0 ± 0.7 kcal/mol